Calculated reactions (gas phase, no zero-point energy; products apart; from a machine-learned potential, ±0.7 kcal/mol)

C/N=C/[C:2](C)(C(C)=[CH2:1])[N:3]=[NH:4] → C/N=C/[C:2](C)=C(C)[CH3:1].[N:3]#[N:4] (loss of nitrogen): broken C2–N3, N4–H5; formed C1–H5; ΔE = -58.0 kcal/mol   Ea = 9.5 kcal/mol

C=C(C)[C:1](C)(/C=[N:2]/C)[N:3]=[NH:4] → C=C(C)/[C:1](C)=C/[NH:2]C.[N:3]#[N:4] (loss of nitrogen): broken C1–N3, N4–H5; formed N2–H5; ΔE = -54.3 kcal/mol   Ea = 9.7 kcal/mol

CC(N=N)([C:2](C)=[CH2:1])/[CH:3]=N/[CH3:4] → C[C@]1(N=N)[C:2](C)([CH3:1])[C@@H:3]1N=[CH2:4] (rearrangement): broken C4–H5; formed C1–H5, C2–C3; ΔE = +5.9 kcal/mol   Ea = 62.2 kcal/mol